Addition, calculated barrier and reaction energy (gas phase, electronic energies; relative to separate molecules; closed-shell steps only; from a machine-learned potential)

(barrier, reaction energy; kcal/mol)
C=CC(=C)OC.CC(=O)OCCCO → C=C(OCCCO)OC(C)C(=C)OC: 57.1 ± 0.6, 13.9 ± 0.6
COC(=O)Cc1cccs1.O → COC(=O)CC1=CC(O)CS1: 63.8 ± 0.8, 5.1 ± 0.8
C=P.COC(=O)Cc1cccs1 → C=POC(Cc1cccs1)OC: 46.2 ± 0.8, -12.4 ± 0.8
CN.COCOC(C)=O → COCOC(C)(O)CN: 82.6 ± 0.7, -0.1 ± 0.6
C1=CCC=C1.CCC(=O)OC → CCC(O)(OC)C1=CCC=C1: 77.5 ± 0.5, 1.8 ± 0.4
C=CC(=C)OC.CC(=O)OCC1CO1 → C=C(CCOC(=C)OCC1CO1)OC: 54.4 ± 0.6, 15.5 ± 0.6
C1=CCC=C1.COCOC(C)=O → COC(OC(C)=O)C1CC=CC1: 89.2 ± 0.7, -24.1 ± 0.5
C=CC(N)(O)F.N#CC(N)O → C[C@@H](N=C=C(N)O)[C@@](N)(O)F: 43.7 ± 0.8, 5.5 ± 0.8
C=P.COC(=O)CCF → COC(=O)C(CF)PC: 68.0 ± 0.6, -29.2 ± 0.6
C=COC.CC#CCOC(C)=O → C=C(OCC#CC)OC(C)OC: 44.0 ± 0.5, 9.3 ± 0.5
C#N.COC(=O)CP(C)C → COC(=O)CP(C)CC=N: 93.4 ± 0.7, -6.8 ± 0.7
COC(=O)Cc1ccco1.NN → COC(O)(Cc1ccco1)NN: 35.0 ± 0.8, -2.2 ± 0.8
BO.COC(=O)CNC(C)=O → COC(CNC(C)=O)OBO: 17.0 ± 0.8, -36.3 ± 0.8
C#N.CC#CCC(=O)OC → CC#C/C=C(\OC)OC=N: 43.1 ± 0.7, 16.7 ± 0.7
BO.COC(=O)COC(C)=O → BOC(C)(O)OCC(=O)OC: 39.0 ± 0.8, 5.6 ± 0.8
CC(=O)OCOc1ccccc1.F → CC(=O)OCOC1=CC(F)CC=C1: 59.1 ± 0.9, 19.8 ± 0.9
C=CCC(=O)OC.c1c[nH]cn1 → COC(=O)/C=C/CC1NC=CN1: 35.5 ± 0.9, 8.0 ± 0.8
C1S[C@@H]2O[C@H]12.O=C/N=C/CCl → O/C=N\[C@@H](CCl)[C@@H]1S[C@@H]2O[C@H]12: 43.5 ± 0.8, -23.4 ± 0.8
COC(=O)CCC#N.[SiH4] → COC(CCC#N)O[SiH3]: 40.8 ± 0.7, -24.2 ± 0.6
CC(=O)OCCc1ccccc1.N → CC(N)(O)OCCc1ccccc1: 43.5 ± 0.9, 5.9 ± 0.9
CC(=O)OCC(=O)O.c1ccoc1 → CC(O)(OCC(=O)O)c1ccoc1: 78.3 ± 0.5, 1.7 ± 0.5
C/C(N)=C\C#N.CCSC(C)=O → C=C(O[C@@H](C#N)[C@H](C)N)SCC: 60.6 ± 0.8, 21.4 ± 0.8
COC(=O)CC(N)=O.O=CO → COC(O)(CC(N)=O)OC=O: 15.0 ± 0.8, 4.1 ± 0.8
C#N.CC#CCC(=O)OC → CC#CCC(=O)OCC=N: 95.5 ± 0.8, -8.0 ± 0.7
C=CC(=C)C.CC(=O)OC[SiH3] → C=C=C(C)CC(C)(O)OC[SiH3]: 54.4 ± 0.8, 17.8 ± 0.8